Calculated reaction energies (gas phase, electronic energies; products apart; ±0.03 eV)

**C[C@H]1CN[C@H](C/C(N)=C/S)C1**

| product | reaction energy (eV) |
|---|---|
| C=C(N)CS.CC1CC=NC1 | +0.77 |
| C=C(N)CS.CC1C=CNC1 | +1.04 |
| C[C@H]1CN[C@H](CC(=N)CS)C1 | +0.03 |
| C=NC(CCC)C/C(N)=C/S | +0.51 |